Easiest reactions found, calculated (gas phase, electronic energies; reactants and products apart; closed-shell steps only; ±0.8 kcal/mol)

reaction, reaction energy, barrier (kcal/mol)
ClC/C=C/c1ccco1.O >> OC(CCl)Cc1ccco1  -11.8  59.0
ClC/C=C/c1ccco1.O >> OC(CCCl)c1ccco1  -10.0  60.3
ClC/C=C/c1ccco1.O >> OC1C=CO/C1=C/CCCl  6.4  63.3
CC(=O)O/C=C/CCl.CCO >> CCOC(C)=O.O/C=C/CCl  -4.9  35.8
CC(=O)O/C=C/CCl.CCO >> CCOC(CCCl)OC(C)=O  -24.6  53.2
CC(=O)O/C=C/CCl.CCO >> CCOC(CCl)COC(C)=O  -16.8  58.0
CC(=O)O/C=C/CCl.CCO >> CC(=O)C(C)O.O/C=C/CCl  4.0  77.8